Computed reactions, easiest found (gas phase, no zero-point energy; machine-learned potential, ±0.8 kcal/mol)

O[C@@H]1CCN2[C@@H]1OCC[C@@H]2O

| product | reaction energy (kcal/mol) | barrier (kcal/mol) |
|---|---|---|
| O=CCCO[C@H]1NCC[C@H]1O | 11.2 | 41.1 |
| CCO[C@@H]1[C@H](O)CCN1C=O | -5.7 | 82.5 |
| OC1[CH-]C[NH+]2C(O)CCOC12 | 71.0 | 85.9 |
| OCC[C@H](O)N1[C][C@H](O)CC1 | 40.0 | 104.0 |